Substitution at carbon: 6 computed examples (electronic energies, gas phase; relative to the pair in contact; products in contact; ±0.6 kcal/mol)

barrier, reaction energy in kcal/mol
O=C=NCCCl.[Br-] → ClCCBr.N#C[O-]: 35, 19
C=C[O-].CCCN=C=O → C=COCCC.N#C[O-]: 24, -12
COCN=C=O.[Cl-] → COCCl.N#C[O-]: 24, 10
BrC1CS1.C=[N+]([O-])[O-] → O=[N+]([O-])CC1CS1.[Br-]: 23, -47
O=C=NCCCl.[OH-] → N#C[O-].OCCCl: 20, -32
C=C(C)CN=C=O.[Cl-] → C=C(C)CCl.N#C[O-]: 27, 11